Isomers, calculated energies in kJ/mol (gas phase, no zero-point energy; best shapes found; from a machine-learned potential)

OC/C=C(/O)S < O[C@H]1OC[C@@H]1S < O[C@H](S)[C@H]1CO1 < OC[C@H]1O[C@@H]1S
0, 19 ± 2, 51 ± 2, 56 ± 2

C/C=C(\S)C=O < CC(O)=C=CS < CC(S)=C=CO < CC#CC(O)S < CC1[C-]2C(O)[S+]21
0, 109 ± 2, 116 ± 2, 123 ± 2, 246 ± 2

NC1NCONC1(Cl)Cl < C=NC(N)C(Cl)(Cl)NO < C=NC(N)C(Cl)(Cl)[NH2+][O-]
0, 37 ± 3, 128 ± 3

C#C/C=C(/S)C#N < C#C/C=C1/SC1=N < N=C1C=C=CC1=S
0, 105 ± 2, 152 ± 9

CC(=N)OCc1ccc(N)cc1 < C=C1C=CC(N)=CC1NC(C)=O < CC(=N)OCC1=CCC(=N)C=C1
0, 52 ± 4, 112 ± 4

O=C1NSC(=S)C2(CC2)N1 < NC1(C(=S)SN=C=O)CC1 < NC1=C([S-])[S+](N=C=O)CC1 < N#COSC(=S)C1(N)CC1
0, 50 ± 3, 80 ± 9, 190 ± 3

CC(=O)NCS < CC(=N)OCS < CC(=[NH2+])OC[S-]
0, 66 ± 2, 131 ± 2

N=CC1=CCC(O)CO1 < NC(O)C1=CC=CCO1 < NCC1=CC=C(O)CO1 < N/C=C1\C=CC(O)CO1 < NCC1=C[C@H]2O[C@H]2CO1 < C=C/C(=C\N)OCC=O < [NH2+]=CC1=CCC([O-])CO1
0, 10 ± 3, 18 ± 3, 25 ± 3, 87 ± 3, 92 ± 3, 284 ± 9

COCCNC(=O)CCN < COCCNCCC(=N)O < COCCOC(=N)CCN < COCCO/N=C\CCN
0, 55 ± 3, 81 ± 3, 245 ± 3

C/C=C(/C)C(C)(O)CC < CC[C@]1(C)CC[C@]1(C)O < CC[C@]1(C)O[C@@]1(C)CC
0, 1 ± 2, 19 ± 2